Easiest reactions found, calculated (electronic energies, gas phase; machine-learned potential)

From C=CC(=C)C1CC1

| product | barrier (kcal/mol) | reaction energy (kcal/mol) |
|---|---|---|
| C1=C(C2CC2)CC1 | 44.9 ± 0.3 | +8.6 ± 0.3 |
| C=C/C=C(\C)C=C | 61.6 ± 2.0 | -11.7 ± 0.3 |
| C=CCC(=C)C=C | 63.7 ± 2.0 | -5.1 ± 0.3 |

From C=C(C)/C=C/C=C/N

| product | barrier (kcal/mol) | reaction energy (kcal/mol) |
|---|---|---|
| C=C(C)[C@@H]1C=C[C@H]1N | 38.5 ± 0.6 | +19.9 ± 0.6 |
| C=C(C)/C=C/CC=N | 67.3 ± 0.6 | +4.3 ± 0.6 |
| C=C1CC1/C=C/CN | 108.2 ± 0.6 | +32.4 ± 0.6 |

From CC(C)/C=C\C=C/N

| product | barrier (kcal/mol) | reaction energy (kcal/mol) |
|---|---|---|
| CC(C)C/C=C\C=N | 31.7 ± 0.6 | +0.7 ± 0.6 |

From N/C=C\C=C/c1cccs1

| product | barrier (kcal/mol) | reaction energy (kcal/mol) |
|---|---|---|
| N=C/C=C\Cc1cccs1 | 33.5 ± 0.7 | +5.3 ± 0.7 |